Calculated reactions and barriers (gas phase, electronic energies; relative to separate molecules; ±0.04 eV)

CN(C)C[C:1]#[N:2].CO/[CH:4]=C\C=[CH2:3]>>CO[CH:4]1C=C[CH2:3][N:2]=[C:1]1CN(C)C
formed C1-C4, N2-C3
ΔE = -0.80 eV   barrier 1.49 eV